Computed reactant, transition state and product (gas phase, no zero-point energy; ±0.7 kcal/mol)

COC1(F)CN1N → COC(C)(F)N=N

Reactant (Å):
C 0.93 1.25 -1.40
O 0.79 1.32 0.02
C 0.35 0.16 0.56
F 1.32 -0.80 0.55
C -0.62 0.12 1.64
N -0.97 -0.30 0.25
N -1.14 -1.72 0.11
H -0.03 0.98 -1.86
H 1.69 0.52 -1.68
H 1.23 2.24 -1.73
H -0.51 -0.69 2.35
H -1.10 1.02 1.98
H -1.60 -1.84 -0.79
H -0.23 -2.15 0.04

Transition state (Å), 39 kcal/mol above it:
C 0.68 1.57 -1.39
O 0.28 1.29 -0.05
C 0.19 -0.03 0.25
F 1.43 -0.63 -0.03
C -0.16 -0.29 1.69
N -0.85 -0.71 -0.51
N -0.88 -1.89 0.01
H 0.03 1.06 -2.09
H 1.71 1.26 -1.55
H 0.60 2.65 -1.51
H -1.21 -0.13 1.91
H 0.52 0.14 2.41
H -1.75 -2.38 -0.19
H -0.45 -1.80 1.07

Product (Å), at -22 kcal/mol:
C 0.53 1.49 -1.38
O 0.22 1.19 -0.02
C 0.18 -0.13 0.29
F 1.38 -0.73 -0.04
C -0.09 -0.29 1.76
N -0.84 -0.81 -0.56
N -0.96 -2.01 -0.27
H -0.17 1.00 -2.06
H 1.55 1.20 -1.61
H 0.43 2.57 -1.47
H -1.06 0.12 1.99
H 0.68 0.25 2.30
H -1.67 -2.39 -0.90
H -0.06 -1.35 2.01

Bond lengths, start to saddle to product (Å; atoms in order): C5-N6 1.49, 2.34, 2.49; N7-H14 1.02, 1.14, 2.54; C5-H14 2.81, 1.66, 1.09


C/N=C(/CCO)C(F)F → C=C(NC)C(F)F.C=O (loss of formaldehyde)

Reactant (Å):
C -0.30 -1.46 -0.07
C -0.20 0.00 -0.38
N 0.95 0.52 -0.54
C 1.09 1.94 -0.85
C 0.14 -1.73 1.37
O 1.51 -1.46 1.56
C -1.47 0.83 -0.45
F -1.73 1.17 -1.74
F -2.54 0.13 0.00
H 0.36 -2.00 -0.74
H -1.32 -1.82 -0.21
H 0.43 2.58 -0.27
H 2.12 2.23 -0.65
H 0.88 2.10 -1.90
H -0.02 -2.78 1.61
H -0.47 -1.13 2.06
H 1.75 -0.73 0.97
H -1.42 1.75 0.14

Transition state (Å), 33 kcal/mol above it:
C -0.47 -1.53 -0.13
C -0.31 -0.19 -0.52
N 0.91 0.31 -0.55
C 1.21 1.73 -0.65
C 0.25 -1.45 1.61
O 1.41 -0.90 1.56
C -1.49 0.75 -0.62
F -1.50 1.35 -1.84
F -2.65 0.08 -0.48
H 0.28 -2.21 -0.51
H -1.47 -1.92 -0.10
H 0.75 2.30 0.17
H 2.28 1.85 -0.58
H 0.86 2.12 -1.60
H 0.19 -2.54 1.74
H -0.55 -0.93 2.16
H 1.51 -0.25 0.13
H -1.46 1.54 0.14

Product (Å), at 18 kcal/mol:
C -0.67 -1.60 -0.46
C -0.40 -0.31 -0.73
N 0.88 0.22 -0.82
C 1.11 1.62 -0.46
C 0.59 -1.13 2.33
O 1.59 -0.58 1.93
C -1.51 0.66 -1.01
F -1.38 1.17 -2.27
F -2.72 0.06 -0.96
H 0.13 -2.30 -0.27
H -1.68 -1.96 -0.50
H 0.81 1.86 0.56
H 2.17 1.81 -0.56
H 0.59 2.27 -1.16
H 0.48 -2.22 2.31
H -0.26 -0.55 2.73
H 1.57 -0.39 -0.41
H -1.53 1.50 -0.32

Bond lengths, start to saddle to product (Å; atoms in order): C1-C5 1.53, 1.89, 3.09; O6-H17 0.97, 1.58, 2.35; N3-H17 2.12, 1.06, 1.01


C=CC(=S)[C@H](C)[C@@H](O)CC → CC[C@@H]1OCCC(=S)[C@@H]1C

Reactant (Å):
C 0.55 0.30 -3.10
C 1.45 0.72 -2.19
C 1.17 1.01 -0.79
S 2.43 1.37 0.20
C -0.26 1.01 -0.28
C -0.53 2.12 0.72
C -0.70 -0.35 0.29
O -0.81 -1.25 -0.81
C 0.18 -0.92 1.39
C -0.45 -2.13 2.06
H -0.48 0.12 -2.85
H 0.87 0.11 -4.11
H 2.48 0.85 -2.48
H -0.91 1.18 -1.14
H -1.58 2.12 1.01
H 0.08 2.00 1.62
H -0.29 3.09 0.29
H -1.70 -0.18 0.71
H -1.06 -2.11 -0.47
H 1.15 -1.18 0.96
H 0.36 -0.14 2.13
H -0.55 -2.97 1.38
H -1.44 -1.89 2.45
H 0.17 -2.47 2.89

Transition state (Å), 50 kcal/mol above it:
C 0.07 -0.20 -2.33
C 1.43 0.17 -1.86
C 1.48 1.01 -0.71
S 2.86 1.60 -0.02
C 0.09 1.25 -0.12
C 0.06 2.06 1.16
C -0.68 -0.08 0.03
O -0.34 -1.00 -1.09
C -0.37 -0.85 1.30
C -1.10 -2.19 1.38
H -0.69 0.57 -2.46
H 0.05 -0.91 -3.15
H 2.30 0.03 -2.48
H -0.45 1.83 -0.88
H -0.96 2.15 1.53
H 0.69 1.61 1.93
H 0.46 3.06 0.97
H -1.75 0.09 -0.06
H 0.83 -0.99 -1.01
H 0.71 -0.99 1.37
H -0.66 -0.23 2.14
H -0.79 -2.86 0.58
H -2.18 -2.05 1.30
H -0.89 -2.67 2.33

Product (Å), at -8 kcal/mol:
C 0.12 -0.49 -2.16
C 1.49 0.13 -1.92
C 1.51 0.83 -0.58
S 2.88 1.13 0.23
C 0.13 1.20 -0.11
C 0.06 2.08 1.12
C -0.70 -0.11 0.04
O -0.36 -1.07 -0.96
C -0.51 -0.80 1.38
C -1.31 -2.09 1.47
H -0.60 0.24 -2.54
H 0.18 -1.30 -2.89
H 1.73 0.86 -2.70
H -0.32 1.74 -0.95
H -0.98 2.25 1.40
H 0.60 1.64 1.95
H 0.52 3.05 0.91
H -1.76 0.16 -0.08
H 2.27 -0.63 -1.93
H 0.56 -1.00 1.52
H -0.82 -0.12 2.17
H -0.98 -2.81 0.72
H -2.37 -1.91 1.31
H -1.19 -2.55 2.46

Bond lengths, start to saddle to product (Å; atoms in order): O8-H19 0.96, 1.17, 2.83; C1-O8 3.08, 1.53, 1.41; C2-H19 4.15, 1.56, 1.09